[1,2] hydrogen shift, calculated (electronic energies, gas phase; closed-shell steps only; ±0.6 kcal/mol)

barrier in kcal/mol
- CC[C@@H](NN)[C@]1(C)CO1 → CC[C@@H](NN)[C@]1(C)[CH-][OH+]1: 75.2
- C=C1N=C(O)C(C)S1 → C=C1[N-]C(O)C(C)=[S+]1: 68.7
- N#CCCC(Cl)c1ccncc1 → N#CCCC(Cl)c1c[c-][nH+]cc1: 89.9
- C[C@@H]1OC[C@](C)(F)[C@H](C)C1=O → CC1=C([O-])[C@@H](C)[C@@](C)(F)C[OH+]1: 78.7
- CC1=CC=NNC1 → CC1C=C[N-][NH+]=C1: 62.4
- C[C@@H]1CCN=C[C@H]1Cl → C[C@@H]1CCN[C][C@H]1Cl: 81.7
- CC1=CC=NNC1 → CC1=C[CH-][NH+]=NC1: 61.8
- O=CC1=CCN(O)C1=O → O=CC1=C([O-])[N+](O)=CC1: 37.5
- O=CC1=CCN(O)C1=O → O=CC1=CC[NH+]([O-])C1=O: 58.5
- COC([O-])/C=C/c1ccco1 → COC(=O)C[CH-]c1ccco1: 29.1